Computed reactant, transition state and product (gas phase, no zero-point energy; ±3 kJ/mol)

CC(=C=C(N)S)C(C)N → C/C(=C\C(N)=S)C(C)N ([1,3] hydrogen shift)

Reactant (Å):
C 0.301 -0.330 -1.874
C 0.100 -0.046 -0.408
C 0.326 1.142 0.106
C 0.534 2.335 0.604
N 1.786 2.869 0.976
S -0.745 3.562 0.771
C -0.371 -1.189 0.483
C -1.693 -1.768 0.004
N 0.598 -2.280 0.603
H 0.955 -1.191 -2.018
H 0.745 0.527 -2.374
H -0.650 -0.556 -2.357
H 2.529 2.193 0.882
H 1.769 3.255 1.910
H -1.732 2.691 1.004
H -0.511 -0.777 1.483
H -2.034 -2.529 0.703
H -1.579 -2.237 -0.975
H -2.452 -0.992 -0.078
H 1.512 -1.916 0.837
H 0.691 -2.767 -0.280

Transition state (Å), 128 kJ/mol above it:
C 0.535 -0.099 -1.381
C 0.057 -0.043 0.047
C 0.084 1.071 0.796
C 0.538 2.369 0.516
N 1.768 2.763 0.177
S -0.776 3.440 0.828
C -0.570 -1.299 0.620
C -1.823 -1.712 -0.138
N 0.341 -2.446 0.672
H 1.263 -0.900 -1.527
H 0.994 0.840 -1.685
H -0.297 -0.296 -2.061
H 2.484 2.073 0.042
H 2.042 3.724 0.258
H -1.094 1.974 1.304
H -0.847 -1.066 1.649
H -2.293 -2.558 0.358
H -1.579 -2.014 -1.159
H -2.531 -0.887 -0.189
H 1.205 -2.187 1.131
H 0.580 -2.752 -0.263

Product (Å), at -127 kJ/mol:
C 0.516 0.077 -1.322
C -0.024 0.047 0.079
C -0.055 1.105 0.906
C 0.424 2.471 0.611
N 1.688 2.570 0.160
S -0.547 3.783 0.831
C -0.620 -1.263 0.560
C -1.831 -1.681 -0.260
N 0.334 -2.372 0.581
H 1.398 -0.560 -1.421
H 0.783 1.081 -1.637
H -0.232 -0.306 -2.018
H 2.295 1.771 0.159
H 2.066 3.484 -0.015
H -0.553 1.008 1.862
H -0.947 -1.108 1.589
H -2.292 -2.557 0.192
H -1.546 -1.943 -1.280
H -2.563 -0.877 -0.307
H 1.171 -2.116 1.088
H 0.615 -2.619 -0.360

Changing bonds at start, saddle and product (Å; atoms numbered as listed): S6-H15 1.34, 1.57, 2.96; C3-H15 2.73, 1.57, 1.08